Lowest calculated barriers found (gas phase, no zero-point energy; products apart; closed-shell steps only; from a machine-learned potential, ±2 kJ/mol)

reactant: COC[SiH2]OCCF
product: CO[SiH](C)OCCF
reaction energy: -220 kJ/mol
barrier: 248 kJ/mol

reactant: COC[SiH2]OCCF
product: C=CO[SiH2]COC.F
reaction energy: 48 kJ/mol
barrier: 278 kJ/mol

reactant: COC[SiH2]OCCF
product: CCO[SiH](F)COC
reaction energy: -248 kJ/mol
barrier: 308 kJ/mol

reactant: COC[SiH2]OCCF
product: C=CF.COC[SiH2]O
reaction energy: 48 kJ/mol
barrier: 318 kJ/mol